Calculated relative energies of isomers, kJ/mol (gas phase, electronic energies; best shapes found)

O=C(CC(F)(F)F)OO  0
O=C(OO)C(F)(F)CF  88 ± 3
OO/C(O)=C/C(F)(F)F  103 ± 3

CCCC(Cl)O[SiH](C)C  0
CCCC(Cl)O[SiH2]CC  61 ± 3
CCCC(Cl)OC[SiH2]C  196 ± 3
C[SiH2]COCCCCCl  222 ± 3

O=CC(COC(F)(F)F)c1ccccc1  0
O/C=C(\COC(F)(F)F)c1ccccc1  25 ± 4
O/C=C(/COC(F)(F)F)c1ccccc1  27 ± 4

O=C1C[C@@H](F)[C@@H](O)N1  0
NC(=O)CC(F)C=O  37 ± 2
N=C1C[C@@H](F)[C@H](O)O1  61 ± 2
NC(=O)C/C(F)=C\O  63 ± 2
N=C1C[C@@H](F)[C@@H](O)O1  74 ± 2
N=C(O)CC(F)C=O  90 ± 2
NC1(O)CC(F)=CO1  124 ± 2
N/C(O)=C\C(F)C=O  125 ± 2

C=C=[BH-]C#[O+]  0
C=C=BC=O  133 ± 1
C=CB=C=O  134 ± 9
B1C2=C1OC2  241 ± 1

COC(=O)/C(=C\O)CC(F)(F)F  0
O=CCOC(=O)CCC(F)(F)F  12 ± 4
COC(=O)C(C=O)CC(F)(F)F  19 ± 4